Calculated reactions, lowest barriers found (electronic energies, gas phase; relative to separate molecules; ±0.8 kcal/mol)

Start: CBC/C=C/N.N=CC(=O)C=O
* CBC[C@@H](C=N)[C@](O)(C=N)C=O, activation energy 10 kcal/mol, reaction energy -20 kcal/mol  (addition)
* CBC[C@@H](C=N)[C@@H](N)C(=O)C=O, activation energy 16 kcal/mol, reaction energy -21 kcal/mol  (addition)
* CBC[C@@H]1NC=C(C=O)O[C@H]1N, activation energy 16 kcal/mol, reaction energy -34 kcal/mol  ([4+2] cycloaddition)
* CB/C=C\[C@@H](N)O[C@H](C=N)C=O, activation energy 26 kcal/mol, reaction energy -8 kcal/mol  (addition)